Calculated relative energies of isomers, kcal/mol (electronic energies, gas phase; best shapes found; machine-learned potential, ±0.6 kcal/mol)

NC(=S)CB(O)O  0.0
N=C(S)CB(O)O  10.1
[NH2+]=C(S)C=[B-](O)O  13.7
NC1(O)CB(O)S1  38.5

N/C=C(\N)[O-]  0.0
[NH-]/C(O)=C\N  10.6
NC1(O)[CH-]N1  54.9

O=C1CCC(=O)C(=O)N1  0.0
C/C=C1\OC(=O)N=C1O  11.4
CCC(=O)C(=O)N=C=O  11.4
O=C1CCC(=O)C(O)=N1  13.8
C/C=C(\O)C(=O)N=C=O  14.5
C/C=C1\OC(O)=NC1=O  16.8

NC(=O)CC(N)=S  0.0
NC(=O)/C=C(\N)S  9.8
N=C(S)CC(N)=O  12.6
N=C(O)CC(N)=S  14.2
NC(=S)/C=C(/N)O  18.4

C/N=C(\C#N)C(O)Cl  0.0
C/N=C(/C#N)C(O)Cl  6.2
CN(Cl)/C(C#N)=C/O  29.9
CN(Cl)C(=C=N)C=O  46.3

CC(O)C1CP(F)C1  0.0
C[C@H](O)[C@@]1(C)CP1F  3.7
C=C(CPF)C(C)O  9.5
C[C@H]1O[C@@]1(C)CPF  17.1